Easiest reactions found, calculated (gas phase, no zero-point energy; products apart; ±0.6 kcal/mol)

{"reactant": "C/C(=C\\CCl)C(C)(C)C", "reactions_kcal_mol": [{"product": "C=CC(=C)C(C)(C)C.Cl", "barrier": 42, "reaction_energy": 18, "type": "loss of hydrogen chloride"}, {"product": "C/C(=C\\CCl)CC(C)C", "barrier": 134, "reaction_energy": -1}]}

{"reactant": "C/C(=C\\CCO)CCl", "reactions_kcal_mol": [{"product": "C=CC(C)CCl.C=O", "barrier": 48, "reaction_energy": 22, "type": "loss of formaldehyde"}, {"product": "C=C(C)/C=C/CO.Cl", "barrier": 56, "reaction_energy": 15, "type": "loss of hydrogen chloride"}, {"product": "C=C/C=C(\\C)CCl.O", "barrier": 72, "reaction_energy": 9, "type": "loss of water"}, {"product": "C[C@H](CCl)[C@@H]1CCO1", "barrier": 76, "reaction_energy": 9}, {"product": "CC1(CCl)CCCO1", "barrier": 77, "reaction_energy": -12}]}